Computed reactions and their energies (electronic energies, gas phase; relative to separate molecules; products apart, ions in contact)

reaction, reaction energy (kcal/mol)
COCO/C(OCCO)=[O+]\C>>COC1=[O+]CCO1.COCO  -2.6 ± 0.4
COCO/C(OCCO)=[O+]\C>>CO[C]O/C(OCCO)=[O+]\C.[H][H]  70.2 ± 0.4
C[C@H](P)C(=S)[C@H](N)Cl>>CC(P)C(=S)C=N.Cl  16.8 ± 0.6
C[C@H](P)C(=S)[C@H](N)Cl>>C[C@@H]1P[C@@]1(S)[C@H](N)Cl  -0.1 ± 0.6
C[C@H](P)C(=S)[C@H](N)Cl>>CC(P)/C(S)=C(/N)Cl  2.1 ± 0.6
C[C@H](P)C(=S)[C@H](N)Cl>>C[C@@H]1PN[C@H](Cl)C1=S.[H][H]  13.0 ± 0.6
C#CSC(C)(F)NO>>C/C(F)=N/O.C=C=S  -5.6 ± 0.6
C#CSC(C)(F)NO>>C=C(F)NO.C=C=S  11.1 ± 0.6
C#CSC(C)(F)NO>>C#CS/C(C)=N/O.F  3.0 ± 0.6
C#CSC(C)(F)NO>>C=C1ONC(C)(F)S1  -29.2 ± 0.6
CO[C@]1(C)C[C@H](Cl)N1>>COC1(C)CC=N1.Cl  17.9 ± 0.6
CO[C@]1(C)C[C@H](Cl)N1>>CC1=NC(Cl)C1.CO  16.6 ± 0.6
CO[C@]1(C)C[C@H](Cl)N1>>CNC(Cl)CC(C)=O  -25.0 ± 0.6
CO[C@]1(C)C[C@H](Cl)N1>>C=CCl.COC(C)=N  5.3 ± 0.6
CC(C)(O)NC[SiH3]>>CC(C)=O.NC[SiH3]  10.5 ± 0.5
CC(C)(O)NC[SiH3]>>CC1(C)NC[SiH2]O1.[H][H]  -11.2 ± 0.5
CC(C)(O)NC[SiH3]>>CC(C)=NC[SiH3].O  11.4 ± 0.5
CC(C)(O)NC[SiH3]>>C=C(C)NC[SiH3].O  13.9 ± 0.5
CC(C)(O)NC[SiH3]>>CNC(C)(C)O[SiH3]  -24.5 ± 0.5
CC(C)(O)NC[SiH3]>>C.C/C(O)=N\C[SiH3]  6.9 ± 0.5
C/C(O)=C\ON.NN=C=S>>CC(=O)C(ON)/C(S)=N\N  -30.6 ± 0.7
C/C(O)=C\ON.NN=C=S>>CC(=O)C(ON)N(N)C=S  -34.1 ± 0.7
COC(S)=C=C(N)/C=C/N>>COC(=S)/C=C(N)\C=C\N  -35.2 ± 0.7
COC(S)=C=C(N)/C=C/N>>CO.N/C=C/C(N)=C=C=S  -0.3 ± 0.7
COC(S)=C=C(N)/C=C/N>>COC#C/C(N)=C\C(N)S  14.3 ± 0.7
COC(S)=C=C(N)/C=C/N>>CO.N=C(C#CS)/C=C/N  13.9 ± 0.7
CSCC=C(Cl)Cl>>C=CC(Cl)Cl.C=S  28.0 ± 0.5
CSCC=C(Cl)Cl>>CSCC#CCl.Cl  35.6 ± 0.5
C#CC(=O)C=C.C1[C@@H]2C[C@H]1S2>>C#C/C(O)=C/C[C@@]12C[C@@H](C1)S2  -20.9 ± 0.8
C#CC(=O)C=C.C1[C@@H]2C[C@H]1S2>>C#C/C(O)=C/C[C@H]1[C@H]2C[C@@H]1S2  -15.6 ± 0.8
C#CC(=O)C=C.C1[C@@H]2C[C@H]1S2>>C=CC(O)=C=C[C@@]12C[C@@H](C1)S2  -21.5 ± 0.8
C=N/C(=C\S)CN>>C/N=C(\C=S)CN  2.4 ± 0.5
C=N/C(=C\S)CN>>NCC1=NCSC1  -22.1 ± 0.5
C=N/C(=C\S)CN>>NCC1=NCC1S  4.1 ± 0.5
C=N/C(=C\S)CN>>S/C=C1/CNCN1  -11.3 ± 0.5
C=N/C(=C\S)CN>>CN/C(C=S)=C/N  -7.5 ± 0.5
C=N/C(=C\S)CN>>C=N.CN=C=CS  32.8 ± 0.5
CCSNS.FC1=C(N2OO2)C=CO1>>CCSN[SH]=O.O=Nc1ccoc1F  -77.4 ± 1.0
CCSNS.FC1=C(N2OO2)C=CO1>>CCSN(S)C1CC(N2OO2)=C(F)O1  -14.4 ± 1.0
CC#CC([SiH3])CO>>C=CC#CC.O[SiH3]  -9.4 ± 0.5
CC#CC([SiH3])CO>>C=O.CC=C=C[SiH3]  19.1 ± 0.5
CC#CC([SiH3])CO>>CC([SiH3])=C=CCO  -0.1 ± 0.5
CC#CC([SiH3])CO>>C=C([SiH3])C#CC.O  9.7 ± 0.5
CC#CC([SiH3])CO>>CC(=C=C[SiH3])CO  -1.6 ± 0.5
CC#CC([SiH3])CO>>CC1OCC=C1[SiH3]  -21.5 ± 0.5
CC#CC([SiH3])CO>>C/C=C1/OCC1[SiH3]  -3.5 ± 0.5
CC#CC([SiH3])CO>>C=O.CC#CC[SiH3]  18.9 ± 0.5